Computed reactions and their energies (electronic energies, gas phase; products apart; closed-shell steps only; ±0.6 kcal/mol)

C[C@H](O)[C@@:1]1(OP)[CH2:2][S:3]1>>C[C@H](O)[C@H:1](OP)[CH:2]=[S:3]
broken C1–S3, C2–H4; formed C1–H4
reaction energy 4.2 kcal/mol

C[C@H:1](O)[C@@:2]1(OP)C[S:3]1>>C/[C:1](O)=[C:2](/C[SH:3])OP
broken C1–H4, C2–S3; formed S3–H4
reaction energy 3.4 kcal/mol

C[C@H:1](O)[C@@:2]1(OP)[CH2:3][S:4]1>>C[CH:1](O)[CH2:3][C:2](OP)=[S:4]
broken C1–C2, C3–S4; formed C1–C3
reaction energy -11.7 kcal/mol


C[CH:1]([NH2:2])[O:3]C#[C:4]C=N>>C[CH:1]=[NH:2].N=C[CH:4]=C=[O:3]
broken C1–O3, N2–H5; formed C4–H5
reaction energy -13.6 kcal/mol

N=C[C:4]#C[O:3][CH:2](N)[CH3:1]>>N=C[CH:4]=C=[O:3].N[CH:2]=[CH2:1]
broken C1–H5, C2–O3; formed C4–H5
reaction energy -10.6 kcal/mol


NN(C#[C:1]C=S)CC[OH:2]>>NN1[C][CH:1](C=S)[O:2]CC1
broken O2–H3; formed C1–O2, C1–H3
reaction energy 5.5 kcal/mol

OCCN(C#[C:2]C=S)[NH2:1]>>OCC[N+](/[C-]=[CH:2]/C=S)=[NH:1]
broken N1–H3; formed C2–H3
reaction energy 16.5 kcal/mol

N[N:1](C#CC=[S:2])[CH2:3]CO>>N[N:1]=C=C=C[S:2][CH2:3]CO
broken N1–C3; formed S2–C3
reaction energy -5.2 kcal/mol


COC(C)/[C:2](C)=C(\C)N=[CH2:1]>>CO[C@@H](C)[C@@:2]1(C)C(C)=N[CH2:1]1
formed C1–C2
reaction energy -1.7 kcal/mol

CO[CH:2](C)/C(C)=C(\C)N=[CH2:1]>>CO/[C:2](C)=C(C)\C(C)=N\[CH3:1]
broken C2–H3; formed C1–H3
reaction energy -2.5 kcal/mol